Calculated relative energies of isomers, kJ/mol (electronic energies, gas phase; best shapes found; ±3 kJ/mol)

isomer,energy
CC(=C\F)/C=C(\C)CF,0
C=C(/C=C(/C)CF)CF,11
C=C(C)C=C(CF)CF,15
CC1(CF)C=C(CF)C1,37
C=C(CF)[C@@H]1[C@H](C)[C@H]1F,49

isomer,energy
CC(C)(C)C(Cl)CCC[O-],0
CC(C)(C)[C-](Cl)CCCO,47
CC(C)(C)C(Cl)C[CH-]CO,112